Lowest calculated barriers found (electronic energies, gas phase; reactants and products apart; closed-shell steps only; from a machine-learned potential)

C=C(CC)C1(C)CCCNS1

| product | barrier (kJ/mol) | reaction energy (kJ/mol) | kind |
|---|---|---|---|
| C=CCNS/C(C)=C(\C)CC | 257 ± 3 | 76 ± 3 |  |
| CC[C@@]1(C)N2CCC[C@@]1(C)S2 | 383 ± 3 | 30 ± 3 |  |
| C=NSC(C)(CC)C(=C)CC | 447 ± 3 | 60 ± 3 |  |
| C=C(CC)C(=C)SNCCC | 486 ± 3 | 67 ± 3 |  |

* * *

CCC(C)CP(Br)[SiH2]N

| product | barrier (kJ/mol) | reaction energy (kJ/mol) | kind |
|---|---|---|---|
| Br.CCC(C)/C=P/[SiH2]N | 238 ± 3 | 165 ± 3 | loss of hydrogen bromide |
| CCC(C)(C)P(Br)[SiH2]N | 385 ± 9 | 3 ± 3 |  |
| C.C=C(C)CP(Br)[SiH2]N | 421 ± 9 | 76 ± 3 | loss of methane |

* * *

C1=CCCC1.CC(C)[SiH2]O

| product | barrier (kJ/mol) | reaction energy (kJ/mol) | kind |
|---|---|---|---|
| CC(C)[SiH](O)C1CCCC1 | 204 ± 3 | -118 ± 3 | addition |
| CC(C)[Si@@H](O)[C@@H]1C=CCC1.[H][H] | 284 ± 3 | 15 ± 3 |  |

* * *

C#CN(C)C#C.C/N=C(\N)C#N

| product | barrier (kJ/mol) | reaction energy (kJ/mol) | kind |
|---|---|---|---|
| C#CN(C)C(=C)N(C)C(=N)C#N | 129 ± 4 | -180 ± 4 | addition |
| C#CN(C)C(=C)N/C(C#N)=N\C | 167 ± 4 | -168 ± 4 | addition |